Computed reactant, transition state and product (gas phase, electronic energies; from a machine-learned potential, ±0.7 kcal/mol)

C=C=C(F)PC(=S)C(N)=O → C=C=C(F)/P=C(/S)C(N)=O ([1,3] hydrogen shift)

Start (Å)
C 3.4 -0.5 -0.4
C 2.3 -0.5 0.2
C 1.1 -0.5 0.7
F 0.8 0.3 1.7
P -0.2 -1.6 0.2
C -1.7 -0.5 0.2
S -3.1 -1.0 0.9
C -1.5 0.7 -0.7
N -2.4 1.7 -0.5
O -0.6 0.8 -1.5
H 4.2 -1.1 -0.0
H 3.6 0.2 -1.2
H -0.5 -2.2 1.4
H -2.4 2.5 -1.1
H -3.3 1.5 0.1

Saddle point (Å), 37.1 kcal/mol above the start
C 3.5 -0.8 -0.6
C 2.5 -0.6 0.1
C 1.3 -0.4 0.7
F 1.2 0.6 1.6
P -0.1 -1.4 0.4
C -1.5 -0.4 0.2
S -2.8 -1.2 0.9
C -1.5 0.9 -0.5
N -2.6 1.7 -0.4
O -0.6 1.3 -1.2
H 4.3 -1.5 -0.3
H 3.7 -0.3 -1.5
H -1.4 -2.1 1.3
H -2.7 2.5 -0.9
H -3.4 1.4 0.2

Product (Å), 3.0 kcal/mol from the start
C 3.5 -0.8 -0.9
C 2.4 -0.5 -0.3
C 1.3 -0.2 0.3
F 1.1 1.0 0.9
P -0.0 -1.5 0.5
C -1.4 -0.6 0.2
S -3.0 -1.3 0.3
C -1.5 0.9 -0.3
N -2.3 1.7 0.4
O -0.9 1.2 -1.3
H 4.4 -1.2 -0.3
H 3.6 -0.6 -1.9
H -2.6 -2.5 0.8
H -2.3 2.6 0.2
H -2.6 1.4 1.3

Changing bonds at start, saddle and product (Å; atoms numbered as listed): P5-H13 1.41, 1.69, 2.80; S7-H13 2.92, 1.74, 1.34


[BH3-][OH+]C → BOC.[H][H] (loss of hydrogen)

Start (Å)
C -1.1 0.1 -0.7
O 0.2 -0.5 -0.6
H -1.6 -0.3 -1.5
H -1.6 0.0 0.3
H -0.9 1.2 -0.9
H 0.0 -1.5 -0.4
B 1.1 0.1 0.7
H 0.4 -0.1 1.7
H 2.1 -0.7 0.7
H 1.3 1.2 0.4

Saddle point (Å), 26.0 kcal/mol above the start
C -1.1 0.2 -0.5
O 0.1 -0.4 -0.6
H -1.0 1.3 -0.8
H -1.8 -0.2 -1.2
H -1.5 0.2 0.5
H 0.4 -1.0 0.4
B 1.2 0.1 0.4
H 0.8 1.1 1.0
H 1.0 -0.9 1.2
H 2.3 -0.0 -0.0

Product (Å), -13.7 kcal/mol from the start
C -1.1 0.9 -0.9
O 0.3 0.4 -1.0
H -1.1 1.9 -1.5
H -1.8 0.2 -1.3
H -1.3 1.1 0.1
H 0.7 -2.8 1.8
B 1.0 0.3 0.1
H 0.6 0.5 1.2
H 0.8 -2.1 2.0
H 2.1 -0.2 -0.1

Changing bonds at start, saddle and product (Å; atoms numbered as listed): O2-H6 0.96, 1.26, 4.30; B7-H8 1.21, 1.19, 1.20; H6-H8 2.51, 2.24, 3.42


C=CCc1cccnc1CCl → C[C@H]1Cc2cccnc2[C@H]1Cl

Start (Å)
C -1.0 -0.3 -1.4
C -2.3 -0.6 -1.1
C -2.8 -0.3 0.2
N -2.0 0.3 1.1
C -0.7 0.5 0.8
C -0.2 0.3 -0.5
C 0.1 1.1 1.9
Cl 0.3 2.9 1.6
C 1.3 0.6 -0.8
C 2.2 -0.5 -0.4
C 2.0 -1.6 0.2
H -0.7 -0.5 -2.4
H -3.0 -1.0 -1.8
H -3.8 -0.5 0.5
H 1.1 0.7 1.9
H -0.4 1.0 2.8
H 1.5 1.5 -0.4
H 1.3 0.7 -1.9
H 3.3 -0.2 -0.6
H 0.9 -1.9 0.5
H 2.7 -2.3 0.5

Saddle point (Å), 61.7 kcal/mol above the start
C -1.1 -0.3 -1.6
C -2.5 -0.3 -1.3
C -2.8 0.2 0.0
N -2.0 0.7 0.9
C -0.6 0.7 0.6
C -0.2 0.2 -0.6
C 0.3 1.1 1.6
Cl -0.4 1.9 3.0
C 1.3 0.2 -1.0
C 2.2 -0.5 -0.0
C 1.7 -1.2 1.1
H -0.8 -0.6 -2.5
H -3.2 -0.6 -2.0
H -3.9 0.3 0.3
H 1.3 1.4 1.4
H 1.1 -0.4 1.8
H 1.6 1.2 -1.2
H 1.4 -0.4 -2.0
H 3.2 -0.1 -0.0
H 0.9 -1.8 0.8
H 2.4 -1.7 1.7

Product (Å), -17.9 kcal/mol from the start
C -1.4 -0.3 -1.6
C -2.6 0.0 -1.2
C -2.8 0.6 0.1
N -1.8 1.0 0.9
C -0.6 0.7 0.4
C -0.3 0.1 -0.8
C 0.7 1.0 1.1
Cl 0.6 0.9 2.9
C 1.2 -0.1 -1.0
C 1.7 0.1 0.5
C 1.8 -1.3 1.1
H -1.2 -0.8 -2.6
H -3.5 -0.2 -1.8
H -3.8 0.9 0.4
H 1.0 2.1 0.9
H 0.8 -1.8 1.1
H 1.6 0.8 -1.6
H 1.5 -1.0 -1.4
H 2.7 0.5 0.5
H 2.5 -1.9 0.6
H 2.1 -1.2 2.2

Bond lengths, start to saddle to product (Å; atoms in order): C7-H16 1.08, 1.75, 2.80; C7-C10 3.50, 3.02, 1.54; C11-H16 4.38, 1.19, 1.09